Calculated reactions (gas phase, no zero-point energy; ±0.6 kcal/mol)

product, barrier (kcal/mol)

**C=COCSC1(N)CO1**
C=COCSC(=N)CO	29
C=COCOCC(N)=S	53
C=COCS.N=C1CO1	55
C=COCSC(=N)OC	61
C#C.NC1(SCO)CO1	84  (loss of acetylene)